Calculated reaction path (gas phase, electronic energies; ±0.7 kcal/mol)

CCC(N)(O)N(O)CO → CC/C(N)=[N+](/[O-])CO.O (loss of water)

Start (Å)
C 2.32 -0.28 0.94
C 1.11 0.50 0.44
C 0.16 -0.38 -0.37
N 0.87 -1.10 -1.39
O -0.49 -1.33 0.50
N -0.85 0.44 -1.04
O -1.83 -0.44 -1.59
C -1.53 1.41 -0.23
O -2.14 0.91 0.95
H 2.01 -1.15 1.52
H 2.94 -0.60 0.11
H 2.93 0.35 1.59
H 0.57 0.92 1.29
H 1.43 1.32 -0.20
H 0.20 -1.43 -2.07
H 1.32 -1.90 -0.97
H -0.96 -0.82 1.17
H -1.93 -1.13 -0.91
H -2.27 1.89 -0.87
H -0.80 2.15 0.09
H -3.02 0.59 0.72

Saddle point (Å), 26.2 kcal/mol above the start
C 2.24 -0.40 0.93
C 1.13 0.51 0.42
C 0.25 -0.14 -0.60
N 0.79 -1.06 -1.43
O -0.83 -1.54 0.51
N -0.86 0.48 -1.05
O -1.82 -0.49 -1.39
C -1.46 1.57 -0.32
O -2.10 1.19 0.87
H 1.81 -1.32 1.33
H 2.95 -0.64 0.15
H 2.79 0.10 1.73
H 0.49 0.83 1.25
H 1.56 1.41 -0.03
H 0.11 -1.48 -2.04
H 1.41 -1.71 -0.99
H -1.20 -1.14 1.30
H -1.57 -1.16 -0.48
H -2.18 2.02 -1.02
H -0.69 2.29 -0.07
H -2.81 0.60 0.62

Product (Å), -1.7 kcal/mol from the start
C 2.70 0.21 0.65
C 1.39 0.92 0.32
C 0.30 0.00 -0.16
N 0.60 -1.23 -0.59
O -1.69 -3.07 -0.63
N -0.95 0.40 -0.22
O -1.92 -0.39 -0.65
C -1.42 1.75 0.06
O -2.55 1.67 0.87
H 2.55 -0.54 1.43
H 3.13 -0.28 -0.22
H 3.42 0.93 1.01
H 1.05 1.45 1.20
H 1.58 1.67 -0.45
H -0.16 -1.89 -0.77
H 1.48 -1.62 -0.33
H -2.15 -3.43 -1.39
H -1.98 -2.13 -0.58
H -1.65 2.20 -0.91
H -0.67 2.34 0.57
H -3.05 0.93 0.50

Bond lengths, start to saddle to product (Å; atoms in order): C3-O5 1.44, 2.08, 3.69; O7-H18 0.97, 1.16, 1.75; O5-H18 2.02, 1.29, 0.98


C[C@H]1C[C@H]2C[C@@H]1C=C=C2Br → C=C=C(Br)[C@@H]1C=C[C@@H](C)C1

Start (Å)
C 0.01 0.40 -2.32
C 0.35 0.40 -0.84
C -0.75 1.09 0.01
C -0.83 0.22 1.29
C -0.80 -1.16 0.63
C 0.47 -1.04 -0.27
C 1.54 -1.25 0.77
C 1.50 -0.32 1.73
C 0.49 0.50 2.00
Br 0.73 2.23 2.74
H -0.11 1.42 -2.70
H -0.93 -0.13 -2.50
H 0.79 -0.08 -2.90
H 1.30 0.91 -0.69
H -1.71 1.05 -0.50
H -0.52 2.14 0.21
H -1.71 0.41 1.91
H -1.70 -1.28 0.02
H -0.75 -1.99 1.33
H 0.50 -1.79 -1.06
H 2.00 -2.22 0.89

Saddle point (Å), 54.1 kcal/mol above the start
C 0.09 0.48 -2.38
C 0.35 0.41 -0.89
C -0.73 1.13 -0.06
C -0.91 0.23 1.20
C -0.87 -1.11 0.57
C 0.30 -1.04 -0.37
C 1.16 -1.39 0.90
C 1.47 -0.27 1.74
C 0.45 0.51 1.98
Br 0.48 2.18 2.87
H 0.03 1.52 -2.71
H -0.86 0.00 -2.63
H 0.87 -0.01 -2.95
H 1.33 0.84 -0.67
H -1.67 1.17 -0.62
H -0.46 2.15 0.21
H -1.78 0.44 1.80
H -1.67 -1.84 0.55
H 0.18 -1.79 1.51
H 0.36 -1.80 -1.14
H 1.75 -2.30 0.82

Product (Å), -14.8 kcal/mol from the start
C -0.62 0.54 -2.75
C -0.12 0.21 -1.35
C -0.66 1.17 -0.27
C -0.79 0.32 1.01
C -0.95 -1.07 0.45
C -0.57 -1.13 -0.83
C 2.28 -1.39 2.22
C 1.35 -0.48 2.06
C 0.42 0.42 1.90
Br 0.61 2.08 2.82
H -0.32 1.54 -3.04
H -1.71 0.49 -2.78
H -0.23 -0.16 -3.48
H 0.97 0.24 -1.36
H -1.65 1.52 -0.57
H -0.03 2.05 -0.12
H -1.65 0.63 1.61
H -1.27 -1.91 1.05
H 2.20 -2.12 3.02
H -0.54 -2.03 -1.42
H 3.14 -1.43 1.57

Bond lengths, start to saddle to product (Å; atoms in order): C5-H19 1.09, 1.57, 4.20; C6-C7 1.51, 1.57, 4.18; C7-H19 2.46, 1.22, 1.08